Computed reactions and their energies (electronic energies, gas phase; products apart)

S=[C:1]1N=C[CH2:2]1 → S=[C:1]=NC=[CH2:2] (ring opening): broken C1–C2; energy change -24.9 ± 0.3 kcal/mol

S=[C:1]1[CH2:2][CH:3]=[N:4]1 → S=[C:1]=[CH2:2].[CH:3]#[N:4] (retro-[2+2] cycloaddition): broken C1–N4, C2–C3; energy change +4.6 ± 0.4 kcal/mol

C1=NC(=[S:1])[CH2:2]1 → C1=NC([SH:1])=[CH:2]1 ([1,3] hydrogen shift): broken C2–H3; formed S1–H3; energy change +34.8 ± 0.4 kcal/mol

---

O=[C:3](N=[C:4]=CO)[O:2]C#[N:1] → O=[C:3]=N[C:4](=CO)[N:1]=C=[O:2] ([3,3] sigmatropic shift): broken O2–C3; formed N1–C4; energy change -51.3 ± 0.6 kcal/mol

N#COC(N=C=C[OH:2])=[O:1] → N#COC(=[N+]=C=C[O-:2])[OH:1] ([1,6] hydrogen shift): broken O2–H3; formed O1–H3; energy change +35.1 ± 0.6 kcal/mol

N#COC(N=C=[CH:2]O)=[O:1] → N#CO/C(=N/C#[C:2]O)[OH:1] ([1,5] hydrogen shift): broken C2–H3; formed O1–H3; energy change +20.9 ± 0.6 kcal/mol

---

C=C[CH:1](N)[C:2](=O)[O:3]C(C)=[O:4] → C=C[C:1](N)=[C:2]=O.CC(=[O:3])[OH:4] (loss of acetic acid): broken C1–H5, C2–O3; formed O4–H5; energy change +25.6 ± 0.7 kcal/mol

C=CC(N)C(=[O:1])[O:2][C:3](=O)[CH3:4] → C=CC(N)C([OH:1])=[O:2].O=[C:3]=[CH2:4] (loss of ketene): broken O2–C3, C4–H5; formed O1–H5; energy change +26.2 ± 0.7 kcal/mol

C=CC(N)C(=O)OC([CH3:1])=[O:2] → C=CC(N)C(=O)OC(=[CH2:1])[OH:2] ([1,3] hydrogen shift): broken C1–H3; formed O2–H3; energy change +19.4 ± 0.7 kcal/mol

C=CC(C(=O)O[C:2](=O)[CH3:3])[NH2:1] → C=CC1C(=O)O[C:2](=O)[NH:1]1.[CH4:3] (loss of methane): broken N1–H4, C2–C3; formed N1–C2, C3–H4; energy change -7.8 ± 0.7 kcal/mol

C=[CH:1][CH:2](C(=O)OC(C)=O)[NH2:3] → C=[CH2:1].CC(=O)OC(=O)[CH:2]=[NH:3] (loss of ethylene): broken C1–C2, N3–H4; formed C1–H4; energy change +23.7 ± 0.7 kcal/mol

---

CC1=NO[CH:1]([Br:2])[CH2:3]1 → Cc1no[cH:1][cH:3]1.[BrH:2] (loss of hydrogen bromide): broken C1–Br2, C3–H4; formed Br2–H4; energy change +2.0 ± 0.5 kcal/mol

CC1=[N:1][O:2][CH:3](Br)C1 → CC(C[C:3](Br)=[O:2])=[NH:1] (rearrangement): broken N1–O2, C3–H4; formed N1–H4; energy change -30.3 ± 0.5 kcal/mol

CC1=NO[CH:1]([Br:2])[CH2:3]1 → CC1=NO[CH2:1][CH:3]1[Br:2] (rearrangement): broken C1–Br2, C3–H4; formed C1–H4, Br2–C3; energy change +3.2 ± 0.5 kcal/mol

C1[C:2]([CH3:1])=[N:3][O:4][CH:5]1[Br:6] → C(/[C:2](=[N:3]/[CH3:1])[Br:6])[CH:5]=[O:4] (rearrangement): broken C1–C2, N3–O4, C5–Br6; formed C1–N3, C2–Br6; energy change -16.4 ± 0.5 kcal/mol

BrC1CC([CH3:1])=[N:2]O1 → BrC1CC(=[CH2:1])[NH:2]O1 ([1,3] hydrogen shift): broken C1–H3; formed N2–H3; energy change +16.6 ± 0.5 kcal/mol